Easiest reactions found, calculated (gas phase, no zero-point energy; reactants and products apart)

CSCBr.O=C(S)C1=C=[PH2]1

| product | barrier (kJ/mol) | reaction energy (kJ/mol) | kind |
|---|---|---|---|
| Br.CSC=C=C(P)C(=O)S | 104 ± 3 | -197 ± 3 |  |
| O=C(S)/C(P)=C/CSCBr | 129 ± 3 | -314 ± 3 |  |

* * *

C=C([SiH3])CO.C[C@]12B[C@]1(F)S2

| product | barrier (kJ/mol) | reaction energy (kJ/mol) | kind |
|---|---|---|---|
| CC([SiH3])(CO)[B-]12[S+]3C1(C)C32F | 26 ± 4 | -141 ± 4 |  |

* * *

CCN(C)C#CB(C)N

| product | barrier (kJ/mol) | reaction energy (kJ/mol) | kind |
|---|---|---|---|
| C=C.CN=C=CB(C)N | 213 ± 3 | +48 ± 3 | loss of ethylene |
| CCN(C)C1=C(C)B1N | 382 ± 3 | +26 ± 3 |  |
| CB(N)/C=C1/C(C)N1C | 439 ± 3 | +27 ± 3 |  |

* * *

CCC(P)(Br)C(C)(O)O

| product | barrier (kJ/mol) | reaction energy (kJ/mol) | kind |
|---|---|---|---|
| Br.CCC(=P)C(C)(O)O | 188 ± 3 | +80 ± 3 | loss of hydrogen bromide |
| CCC(=[PH2]Br)C(C)(O)O | 192 ± 3 | +56 ± 3 | [1,2] shift of a group |
| CCC(P)(Br)C(C)=O.O | 192 ± 3 | +28 ± 3 | loss of water |
| Br.C/C=C(\P)C(C)(O)O | 228 ± 3 | +82 ± 3 | loss of hydrogen bromide |
| CC(=O)O.CCC(P)Br | 317 ± 3 | -9 ± 3 | loss of acetic acid |
| C.CCC(P)(Br)C(=O)O | 344 ± 3 | -5 ± 3 | loss of methane |
| CC[C@H](Br)[C@](C)(O)OP | 388 ± 3 | -26 ± 3 |  |

* * *

N=C1CC=C1Cl.NCS

| product | barrier (kJ/mol) | reaction energy (kJ/mol) | kind |
|---|---|---|---|
| Cl.N=C1CC=C1NCS | 157 ± 3 | -25 ± 3 |  |
| N=C1C[C@H](NCS)[C@H]1Cl | 175 ± 3 | -95 ± 3 | addition |
| N=C1C[C@H](SCN)[C@H]1Cl | 217 ± 3 | -99 ± 3 | addition |

* * *

C1=N[C@H]2O[C@H]2C1

| product | barrier (kJ/mol) | reaction energy (kJ/mol) | kind |
|---|---|---|---|
| C=C/N=C\C=O | 179 ± 2 | +11 ± 2 |  |
| C1=N[C@@H]2C[C@@H]2O1 | 208 ± 9 | -15 ± 2 | [1,3] shift of a group |
| O=C1CC=NC1 | 231 ± 9 | -101 ± 2 |  |
| C1=N[C@H]2C[C@@H]1O2 | 231 ± 2 | +81 ± 2 | [1,3] shift of a group |
| C1=COC=NC1 | 240 ± 2 | -55 ± 2 |  |
| OC1C=CN=C1 | 244 ± 2 | -31 ± 2 |  |